Computed activation energies (gas phase, no zero-point energy; ±0.6 kcal/mol)

reactant: C=CP/[N:1]=C(\CPCl)[NH2:2]
product: C=CP[NH:1]C(CPCl)=[NH:2]
bonds: broken N2–H3; formed N1–H3
barrier: 45.5 kcal/mol